Isomers, calculated energies in eV (gas phase, no zero-point energy; best shapes found; ±0.018 eV)

NB1CCCS1  0.00
CCC1SB1N  1.02
C=CB(N)CS  1.44
CCB(N)C=S  1.51
NB1CCC1S  1.75
NBCCC=S  1.84
N=BCCCS  1.94
CCC(S)B=N  2.02